Isomers by computed energy, eV (electronic energies, gas phase; best shapes found)

C=C(SC)C(=O)ON=O < CSC1C=[N+]([O-])OC1=O < CSC(=C=O)C[N+](=O)[O-] < CSC(=C=O)CON=O < CS(=O)C(=C=O)CN=O < CSC(=C=O)/C=[N+](/[O-])O < CO[N+](=O)CC([S-])=C=O < C=[S+]C(=C=O)CN([O-])O
0.00, 0.01 ± 0.03, 0.48 ± 0.03, 0.55 ± 0.03, 0.95 ± 0.03, 0.96 ± 0.03, 2.22 ± 0.09, 2.96 ± 0.09